Loss of carbon monoxide, calculated barrier and reaction energy (gas phase, electronic energies; products apart; closed-shell steps only; ±0.7 kcal/mol)

(barrier, reaction energy; kcal/mol)
O=C1O[NH+]2CC(C(=O)O)[BH-]12 → O=C(O)C1C[NH+]2O[BH-]12.[C-]#[O+]: 37.7, 2.6
COC1(C(=O)Br)CC(=O)N1 → COC1(Br)CC(=O)N1.[C-]#[O+]: 38.5, 5.4
C/C=C1/[C@H](C=O)[C@]1(Cl)Br → CCC1=CC1(Cl)Br.[C-]#[O+]: 50.7, 4.7
C=C1N[SiH2][SiH2]C(=O)C1O → C=C(C=O)N[SiH2][SiH3].[C-]#[O+]: 57.4, 6.8
CCC(C)(C=O)CF → CCC(C)CF.[C-]#[O+]: 85.2, 0.7
C[C@H](N)[C@H](CS)CNC=O → C[C@H](N)[C@@H](CN)CS.[C-]#[O+]: 86.6, 18.1